Substitution at oxygen, calculated (electronic energies, gas phase; relative to the pair in contact; products in contact; closed-shell steps only; machine-learned potential)

(barrier, reaction energy; eV)
CC#[O+].CO[N+](=O)[O-] → COC(C)=O.O=[N+]=O: 0.51 ± 0.02, -0.40 ± 0.02
O=[N+]([O-])OCC(F)(F)F.[Cl-] → O=NOCC(F)(F)F.[O-]Cl: 2.00 ± 0.03, 1.61 ± 0.03
COc1ccc(CO[N+](=O)[O-])cc1.[Cl-] → COc1ccc(CON=O)cc1.[O-]Cl: 2.56 ± 0.04, 1.74 ± 0.04
CO[N+](=O)[O-].[Br-] → COBr.O=N[O-]: 1.70 ± 0.02, 1.32 ± 0.03
C=C[O-].O=[N+]([O-])OCC1CC1 → O=CC[O-].O=NOCC1CC1: 0.90 ± 0.03, -0.79 ± 0.03
CO[N+](=O)[O-].[Br-] → CON=O.[O-]Br: 2.42 ± 0.02, 1.82 ± 0.02
C[S-].N#CCCO[N+](=O)[O-] → CSOCCC#N.O=N[O-]: 0.83 ± 0.03, -1.02 ± 0.03
CO[N+](=O)[O-].[Cl-] → COCl.O=N[O-]: 1.80 ± 0.02, 1.31 ± 0.02
CO[N+](=O)[O-].[N-]=[N+]=[N-] → CON=O.[N-]=NN=O: 2.32 ± 0.03, 1.31 ± 0.02
C=[O+]C.O=[N+]([O-])OCBr → COCOCBr.O=[N+]=O: 0.19 ± 0.03, -0.06 ± 0.03
CO[N+](=O)[O-].O=[N+]=O → CO[N+](=O)O[O-].N#[O+]: 2.05 ± 0.03, 1.63 ± 0.03
C=C[O-].O=CCO[N+](=O)[O-] → O=CCON=O.O=CC[O-]: 0.80 ± 0.03, -0.99 ± 0.03